Loss of chloromethane: 4 computed examples (gas phase, no zero-point energy; products apart; closed-shell steps only; from a machine-learned potential, ±0.03 eV)

(reaction energy, barrier; eV)
C=C(C)[Si](C)(O)CCl → C=C(C)[Si](C)=O.CCl: 1.72, 2.99
C=C(CCl)/C(Cl)=C(\O)C#CO → C=C=C(Cl)C(=O)C#CO.CCl: 1.24, 3.26
COC(Cl)C(=O)O → CCl.O=CC(=O)O: 0.32, 3.36
CC/C(N)=N/C(O)(O)CCl → CCC(=N)N=C(O)O.CCl: 0.20, 2.55